Calculated reactions (electronic energies, gas phase; relative to separate molecules)

C=NN1CN=NNC1
→ C=N.C=NN=C.N#N: Ea = 28.6 ± 0.6 kcal/mol
→ C[N-]N1CN=[N+]=NC1: Ea = 49.0 ± 0.6 kcal/mol
→ C=NN1CN=NCN1: Ea = 55.2 ± 1.0 kcal/mol
→ C1=NCNN=N1.C=N: Ea = 68.0 ± 0.6 kcal/mol
C/N=C/SSC.COC#CC=N
→ C=NC(SSC)/C(C=N)=C/OC: Ea = 34.2 ± 0.8 kcal/mol
→ C=NC(SSC)/C(=C/C=N)OC: Ea = 36.1 ± 0.8 kcal/mol
C[C@@]1(CON)O[C@H]1N
→ CC(O)(C=N)CON: Ea = 30.6 ± 0.6 kcal/mol
→ CC(=O)C(N)CON: Ea = 37.4 ± 0.6 kcal/mol
→ C=C(CON)C(N)O: Ea = 61.9 ± 0.6 kcal/mol
→ C/C(=C/ON)C(N)O: Ea = 62.3 ± 0.6 kcal/mol
→ CC(CON)C(N)=O: Ea = 65.1 ± 2.1 kcal/mol
FC12CCN(C1)O2
→ C=NCCC(=O)F: Ea = 29.8 ± 2.1 kcal/mol